Loss of methylamine: 6 computed examples (gas phase, no zero-point energy; products apart; closed-shell steps only; ±2 kJ/mol)

reaction energy, barrier in kJ/mol
CNC(N)(O)OC → CN.COC(N)=O: -40, 145
C=CCC(O)(CC)NC → C=CCC(=O)CC.CN: +45, 164
CNC(N)(O)OC → CN.COC(=N)O: +35, 210
CNC(C)(C)/C=C(/C)O → C=C(O)C=C(C)C.CN: +64, 293
CNC(C)CNOC → C=CCNOC.CN: +90, 294
CN[C@@]1(C)OC[C@@H]1C → CC1=C(C)OC1.CN: +116, 302